Easiest reactions found, calculated (electronic energies, gas phase; reactants and products apart; closed-shell steps only)

From N#C[C@@]1(F)OC[C@@H]1N
  C=CN.N#CC(=O)F   Ea = 248 ± 9 kJ/mol   energy change 10 ± 2 kJ/mol  (retro-[2+2] cycloaddition)
  NC1COC(F)=C=N1   Ea = 298 ± 9 kJ/mol   energy change 185 ± 2 kJ/mol  ([1,3] shift of a group)
  N=C=C(F)OCC=N   Ea = 316 ± 3 kJ/mol   energy change 155 ± 2 kJ/mol
  N=C=C(F)C(N)C=O   Ea = 393 ± 2 kJ/mol   energy change 84 ± 2 kJ/mol

From C=C(OC)[C@@H]1N[C@@H]1CS
  C=C([CH-]/[NH+]=C\CS)OC   Ea = 179 ± 3 kJ/mol   energy change 56 ± 3 kJ/mol  (ring opening)

From C/C=C\C(=O)CN
  C=C/C=C(\O)CN   Ea = 138 ± 2 kJ/mol   energy change 23 ± 2 kJ/mol  ([1,5] hydrogen shift)
  CC1C=C(CN)O1   Ea = 233 ± 2 kJ/mol   energy change 101 ± 2 kJ/mol  (ring closure (ring of 4))
  C=N.CCC=C=O   Ea = 264 ± 2 kJ/mol   energy change 121 ± 2 kJ/mol
  C/C=C\C(O)=C/N   Ea = 273 ± 2 kJ/mol   energy change 47 ± 2 kJ/mol  ([1,3] hydrogen shift)
  NCC1=CCCO1   Ea = 300 ± 2 kJ/mol   energy change 15 ± 2 kJ/mol
  CC=C=C(O)CN   Ea = 301 ± 2 kJ/mol   energy change 101 ± 2 kJ/mol  ([1,3] hydrogen shift)

From C[C@@H]1CC[C@@](N)(F)C1=O
  CC1CCC(=N)C1=O.F   Ea = 197 ± 3 kJ/mol   energy change 59 ± 3 kJ/mol  (loss of hydrogen fluoride)
  CC([C]O)CCC(=N)F   Ea = 336 ± 3 kJ/mol   energy change 275 ± 3 kJ/mol
  CCC(C)C(=O)C(=N)F   Ea = 446 ± 3 kJ/mol   energy change 59 ± 3 kJ/mol

From CC(Br)CNC(C)C
  CCC(Br)NC(C)C   Ea = 218 ± 2 kJ/mol   energy change -24 ± 2 kJ/mol
  Br.C/C=C/NC(C)C   Ea = 224 ± 2 kJ/mol   energy change 77 ± 3 kJ/mol  (loss of hydrogen bromide)
  CC(C)NCCCBr   Ea = 302 ± 2 kJ/mol   energy change 15 ± 2 kJ/mol
  C=CC.CC(Br)CN   Ea = 313 ± 2 kJ/mol   energy change 84 ± 2 kJ/mol  (loss of propene)
  C.C/C=N/CC(C)Br   Ea = 361 ± 9 kJ/mol   energy change 55 ± 2 kJ/mol  (loss of methane)
  C.C/C=N\CC(C)Br   Ea = 370 ± 9 kJ/mol   energy change 68 ± 2 kJ/mol  (loss of methane)
  CC(C)=NCC(C)Br.[H][H]   Ea = 411 ± 9 kJ/mol   energy change 116 ± 2 kJ/mol  (loss of hydrogen)
  C=NC(C)C.CCBr   Ea = 447 ± 2 kJ/mol   energy change 88 ± 2 kJ/mol
  CCCNCC(C)Br   Ea = 489 ± 3 kJ/mol   energy change 9 ± 2 kJ/mol

From C#CC1COC1.ClC1(Cl)CC=N1
  ClC1(Cl)CC(C=C=C2COC2)N1   Ea = 108 ± 4 kJ/mol   energy change -114 ± 4 kJ/mol  (addition)
  ClC1(Cl)C=CN1/C=C/C1COC1   Ea = 193 ± 4 kJ/mol   energy change -108 ± 4 kJ/mol  (addition)

From CCC(C)=C=C(N)C(C)C
  CC/C(C)=[C-]\C([NH3+])=C(C)C   Ea = 321 ± 3 kJ/mol   energy change 245 ± 3 kJ/mol  ([1,3] hydrogen shift)
  CC[C@@H](C)C1=C(N)[C@H](C)C1   Ea = 407 ± 3 kJ/mol   energy change -33 ± 3 kJ/mol

From CN1NC1CO.NCS/C=C\F
  CN1N[C@@H]1CO[C@@H](F)CSCN   Ea = 237 ± 4 kJ/mol   energy change -82 ± 4 kJ/mol  (addition)
  CN1N[C@@H]1CO[C@@H](CF)SCN   Ea = 248 ± 4 kJ/mol   energy change -48 ± 4 kJ/mol  (addition)
  CN1[C@@H](CO)N1[C@@H](CF)SCN   Ea = 298 ± 9 kJ/mol   energy change -79 ± 4 kJ/mol  (addition)